Addition, calculated (gas phase, no zero-point energy; relative to separate molecules; closed-shell steps only; ±0.8 kcal/mol)

(barrier; kcal/mol)
C1=C2CN2OC1.C=C(F)/C=N/C>>C=N[C@H](C(=C)F)[C@]12CCON1C2  16
CC1=C(Cl)NN1.OC1NNC1=S>>CC1=C(Cl)N([C@]2([S-])N[NH2+][C@@H]2O)N1  28
C=C1[C@H](C)[C@H]1O.N=C1NC1S>>C[C@@H]1[C@@H](O)[C@H]1CNC1=N[C@@H]1S  29
C=C/C=C/[SiH3].CC/N=C1\CO1>>C=C[C@H](C[SiH3])[C@]1(/N=C\C)CO1  34
C=C(F)/C=N/C.CN1C=NCC1>>C/N=C/[C@](C)(F)[C@H]1N=CCN1C  35
NC1=[S+][BH2-]1.O/C=C/CBr>>NC1=[BH-][S+]1C(O)CCBr  35
C=CCC(C)=S.CN(C=S)CN>>C=CC[C-](C)[SH+]NCN(C)C=S  61